Partners for O/C=C\c1cccs1: lowest calculated barriers found (gas phase, no zero-point energy; reactants and products apart; closed-shell steps only; ±0.8 kcal/mol)

- hydrogen chloride → Cl.O=C/C=C1/C=CCS1 (barrier 20.0 kcal/mol, reaction energy 4.2 kcal/mol)
- cyclopentadiene → O[C@@H]1[C@H](c2cccs2)[C@@H]2C=C[C@H]1C2 (barrier 21.5 kcal/mol, reaction energy -22.1 kcal/mol)
- methyl azide → CN1N=N[C@@H](O)[C@H]1c1cccs1 (barrier 23.5 kcal/mol, reaction energy -23.2 kcal/mol)
- hydrogen cyanide → N=CC(C=O)c1cccs1 (barrier 26.2 kcal/mol, reaction energy -11.0 kcal/mol)
- 1,3-butadiene → O[C@@H]1CC=CC[C@@H]1c1cccs1 (barrier 27.5 kcal/mol, reaction energy -38.9 kcal/mol)
- pyrrole → O=C[C@@H](c1cccs1)[C@H]1CC=CN1 (barrier 31.4 kcal/mol, reaction energy -5.8 kcal/mol)
- furan → O=C[C@@H](c1cccs1)[C@@H]1C=COC1 (barrier 33.0 kcal/mol, reaction energy -10.2 kcal/mol)
- silane → OC/C=C1/SC=CC1[SiH3] (barrier 40.9 kcal/mol, reaction energy -5.2 kcal/mol)
- pyridine → O/C=C\C1=C[C@@H]2[C@H](S1)[C@H]1C=C[C@@H]2N=C1 (barrier 41.5 kcal/mol, reaction energy 10.9 kcal/mol)
- hydrazine → NNC(O)Cc1cccs1 (barrier 43.2 kcal/mol, reaction energy -20.6 kcal/mol)
- trimethylphosphine → CP(C)CC(O)Cc1cccs1 (barrier 87.8 kcal/mol, reaction energy -18.9 kcal/mol)